Calculated reactions, lowest barriers found (electronic energies, gas phase; reactants and products apart; closed-shell steps only; machine-learned potential, ±0.4 kcal/mol)

product, reaction energy, barrier (kcal/mol)

From CCCC(C)CC(C)=O
C=C(O)CC(C)CCC	+11.2	68.3
CCCC(C)/C=C(/C)O	+10.1	72.4
C[C@H]1C[C@@H](C)[C@](C)(O)C1	-2.8	78.0
C.CCCC(C)C=C=O	+26.1	89.4
C=C=O.CCCC(C)C	+28.0	90.3


From NC1NNC12CC2
NNC(N)C1=CC1	+19.4	78.0
N[C-]1N[NH2+]C12CC2	+74.0	86.8


From C/C=C(/CCC)N(C)C
CC[C@H]1[C@H](C)[C@H]1N(C)C	+5.0	82.5


From CCBS.S=C1BC1
CC1=[S+][BH-]1C(C)BS	-60.8	8.1